Isomers by computed energy, eV (gas phase, electronic energies; best shapes found; machine-learned potential, ±0.02 eV)

C=C1CNC(OC)C1  0.00
C=C(C)C/N=C/OC  0.08
C=C(C=N)CCOC  0.32
CO[C@H]1C[C@]2(C)CN12  1.09

CC(=N)C1CNOC1  0.00
C=NOC/C=C(/C)N  0.25
C=C(CNO)C(C)=N  0.25
CC(=N)C1[CH-]O[NH2+]C1  2.99